Computed reactant, transition state and product (gas phase, electronic energies; ±0.6 kcal/mol)

C=C1C/C(=C\C)C(N)(O)C1 → C=C1CC(=O)/C(=C/C)C1.N (loss of ammonia)

Start (Å)
C -2.239 -1.512 1.364
C -1.084 -1.031 0.910
C -0.708 -0.851 -0.548
C 0.428 0.150 -0.516
C 1.253 0.477 -1.509
C 1.162 -0.046 -2.908
C 0.531 0.703 0.895
N -0.348 1.845 1.131
O 1.849 1.106 1.169
C 0.034 -0.471 1.745
H -2.437 -1.585 2.424
H -3.009 -1.857 0.686
H -0.372 -1.797 -0.978
H -1.561 -0.515 -1.140
H 2.058 1.166 -1.284
H 2.084 -0.553 -3.194
H 1.016 0.770 -3.617
H 0.337 -0.746 -3.026
H -0.326 2.466 0.332
H -1.305 1.541 1.257
H 1.773 1.761 1.868
H 0.856 -1.186 1.820
H -0.270 -0.169 2.747

Saddle point (Å), 39 kcal/mol above the start
C -2.311 -1.403 1.282
C -1.099 -1.047 0.862
C -0.677 -0.880 -0.586
C 0.487 0.084 -0.517
C 1.337 0.437 -1.480
C 1.268 -0.016 -2.901
C 0.665 0.543 0.919
N -0.221 1.836 1.158
O 1.821 1.098 1.313
C 0.050 -0.610 1.725
H -2.539 -1.478 2.336
H -3.099 -1.646 0.581
H -0.353 -1.839 -0.998
H -1.502 -0.528 -1.206
H 2.155 1.086 -1.184
H 2.188 -0.531 -3.186
H 1.162 0.834 -3.577
H 0.431 -0.691 -3.074
H -0.553 2.271 0.305
H -0.968 1.753 1.839
H 0.884 2.104 1.498
H 0.822 -1.381 1.777
H -0.226 -0.330 2.741

Product (Å), 1 kcal/mol from the start
C -2.055 -1.729 1.306
C -0.877 -1.263 0.901
C -0.480 -1.052 -0.550
C 0.734 -0.163 -0.495
C 1.435 0.367 -1.501
C 1.141 0.180 -2.950
C 1.123 0.058 0.927
N -0.851 2.300 1.092
O 1.997 0.799 1.321
C 0.245 -0.818 1.800
H -2.284 -1.840 2.357
H -2.823 -2.004 0.597
H -0.243 -2.009 -1.025
H -1.297 -0.603 -1.115
H 2.289 0.978 -1.229
H 1.989 -0.285 -3.455
H 0.974 1.141 -3.437
H 0.263 -0.444 -3.109
H -0.980 2.804 0.223
H -1.455 2.740 1.774
H 0.103 2.471 1.385
H 0.858 -1.668 2.119
H -0.083 -0.288 2.691

Changing bonds at start, saddle and product (Å; atoms numbered as listed): C7-N8 1.46, 1.59, 2.99; O9-H21 0.96, 1.39, 2.53; N8-H21 2.25, 1.19, 1.01


CCC(C)(CCN)OC → C=C(CC)CCN.CO (loss of methanol)

Start (Å)
C -1.215 1.472 -1.834
C -1.702 0.371 -0.900
C -0.754 -0.100 0.213
C -1.488 -1.161 1.023
C 0.543 -0.663 -0.371
C 1.450 -1.360 0.630
N 2.734 -1.654 -0.006
O -0.523 0.954 1.164
C 0.543 1.848 0.935
H -1.129 2.426 -1.318
H -0.251 1.235 -2.283
H -1.928 1.607 -2.647
H -1.957 -0.512 -1.493
H -2.624 0.698 -0.415
H -0.893 -1.471 1.880
H -2.425 -0.750 1.395
H -1.708 -2.033 0.408
H 1.107 0.137 -0.855
H 0.287 -1.368 -1.164
H 1.007 -2.310 0.928
H 1.536 -0.751 1.537
H 3.206 -0.792 -0.247
H 3.342 -2.146 0.634
H 1.517 1.365 1.053
H 0.452 2.622 1.691
H 0.508 2.315 -0.050

Saddle point (Å), 62 kcal/mol above the start
C -1.402 1.512 -1.629
C -1.936 0.327 -0.843
C -0.927 -0.449 -0.054
C -1.366 -1.170 1.084
C 0.397 -0.709 -0.692
C 1.401 -1.486 0.141
N 2.665 -1.555 -0.590
O -0.406 1.052 1.252
C 0.807 1.715 1.466
H -0.910 2.208 -0.952
H -0.693 1.207 -2.397
H -2.220 2.032 -2.126
H -2.396 -0.398 -1.526
H -2.719 0.649 -0.158
H -0.871 -0.112 1.688
H -2.435 -1.214 1.253
H -0.807 -2.044 1.390
H 0.841 0.243 -0.992
H 0.210 -1.256 -1.624
H 1.049 -2.506 0.291
H 1.488 -1.022 1.128
H 3.079 -0.633 -0.652
H 3.327 -2.134 -0.092
H 1.494 1.131 2.091
H 0.656 2.687 1.946
H 1.308 1.897 0.506

Product (Å), 10 kcal/mol from the start
C -1.656 1.427 -1.486
C -2.049 0.008 -1.077
C -1.023 -0.684 -0.219
C -1.337 -1.127 1.004
C 0.341 -0.849 -0.831
C 1.357 -1.610 -0.002
N 2.605 -1.727 -0.757
O -0.324 1.901 1.836
C 1.087 1.854 1.756
H -1.437 2.039 -0.611
H -0.778 1.429 -2.131
H -2.468 1.898 -2.037
H -2.211 -0.592 -1.977
H -2.997 0.033 -0.538
H -0.662 1.044 1.557
H -2.338 -0.998 1.395
H -0.626 -1.640 1.636
H 0.745 0.143 -1.057
H 0.237 -1.347 -1.799
H 0.989 -2.618 0.194
H 1.484 -1.118 0.969
H 3.009 -0.811 -0.901
H 3.284 -2.263 -0.235
H 1.509 1.093 2.415
H 1.460 2.826 2.066
H 1.431 1.665 0.735

Changing bonds at start, saddle and product (Å; atoms numbered as listed): C3-O8 1.44, 2.06, 3.38; C4-H15 1.09, 1.32, 2.34; O8-H15 2.56, 1.33, 0.96


Oc1ncc[nH]1 → O=c1[nH]cc[nH]1 ([1,3] hydrogen shift)

Start (Å)
O 1.701 0.508 1.374
C 0.692 0.094 0.592
N 0.123 -1.075 0.605
C -0.850 -0.991 -0.382
C -0.840 0.238 -0.966
N 0.171 0.938 -0.323
H 1.918 -0.236 1.944
H -1.492 -1.824 -0.601
H -1.428 0.676 -1.749
H 0.466 1.880 -0.491

Saddle point (Å), 44 kcal/mol above the start
O 1.761 0.459 1.455
C 0.815 0.328 0.599
N 0.283 -0.883 0.667
C -0.728 -0.955 -0.281
C -0.786 0.245 -0.917
N 0.206 1.063 -0.348
H 1.237 -0.823 1.566
H -1.328 -1.830 -0.440
H -1.423 0.595 -1.706
H 0.424 2.009 -0.595

Product (Å), -9 kcal/mol from the start
O 1.853 0.859 1.351
C 0.941 0.436 0.668
N 0.353 -0.813 0.702
C -0.666 -0.917 -0.238
C -0.736 0.266 -0.878
N 0.241 1.088 -0.328
H 0.658 -1.521 1.341
H -1.244 -1.810 -0.367
H -1.386 0.589 -1.667
H 0.447 2.033 -0.584

Bond lengths, start to saddle to product (Å; atoms in order): O1-H7 0.96, 1.39, 2.66; N3-H7 2.39, 1.31, 1.00